Calculated reactions, lowest barriers found (electronic energies, gas phase; reactants and products apart; closed-shell steps only; machine-learned potential)

From C1SN=C2SC12.CC/C=C(\O)S
  CCCC(O)(S)N1SCC2=C1S2   energy change +8.4 ± 0.8 kcal/mol, barrier 50.0 ± 0.9 kcal/mol

From CC(=O)[C@@H](C)[C@@H](N)O
  CC(=O)C(C)C=O.N   energy change +13.3 ± 0.6 kcal/mol, barrier 44.5 ± 0.6 kcal/mol
  CC(=O)C(C)C=N.O   energy change +15.2 ± 0.6 kcal/mol, barrier 56.9 ± 0.6 kcal/mol

From CC#C[C@@]1(C=O)CO[C@H](C)O1
  CC=C=C(C=O)COC(C)=O   energy change -22.6 ± 0.5 kcal/mol, barrier 50.9 ± 0.5 kcal/mol
  C=C=C1[C@@H](O)[C@@]12CO[C@H](C)O2   energy change +30.1 ± 0.5 kcal/mol, barrier 55.7 ± 0.4 kcal/mol

From FC1=NOCN1
  C=[NH+]/C(F)=N\[O-]   energy change +35.1 ± 0.4 kcal/mol, barrier 58.0 ± 2.1 kcal/mol
  N=C(F)N1CO1   energy change +17.2 ± 0.4 kcal/mol, barrier 62.0 ± 0.4 kcal/mol
  FC1=N[OH+]C[N-]1   energy change +35.7 ± 0.4 kcal/mol, barrier 62.1 ± 0.4 kcal/mol
  O=NC1(F)CN1   energy change +31.2 ± 0.4 kcal/mol, barrier 66.1 ± 0.4 kcal/mol
  FC1[N-]OC=[NH+]1   energy change +16.3 ± 0.4 kcal/mol, barrier 72.4 ± 0.5 kcal/mol

From CO/C(=C/COC#N)CC=N
  C=CC(CC=N)(N=C=O)OC   energy change -23.2 ± 0.8 kcal/mol, barrier 13.1 ± 0.8 kcal/mol

From CC(C)C1N(C)C1(C)C
  C=NC(C(C)C)C(C)C   energy change -8.2 ± 0.6 kcal/mol, barrier 64.5 ± 2.1 kcal/mol
  CN=C(C(C)C)C(C)C   energy change -12.3 ± 0.6 kcal/mol, barrier 67.1 ± 0.6 kcal/mol
  CC(C)=NC(C)C(C)C   energy change -18.1 ± 0.6 kcal/mol, barrier 92.8 ± 0.6 kcal/mol
  C.CC1=C(C(C)C)N1C   energy change +53.7 ± 0.6 kcal/mol, barrier 122.1 ± 0.7 kcal/mol